Isomers by computed energy, kJ/mol (electronic energies, gas phase; best shapes found; machine-learned potential, ±2 kJ/mol)

isomer,energy
CC1=CCOC1CCl,0
C=CC(=C)C(O)CCl,44
CC(=C/CO)/C=C/Cl,46
CC(/C=C\Cl)=C/CO,52
C=C[C@@]1(C)O[C@@H]1CCl,84

isomer,energy
C=C=C(S)C=C=N,0
C=C1SC1=C=CN,35
C#CC(S)=C=CN,52
C=C=C(S)C#CN,57
CC1=C(C#CN)S1,83
C=C1C(N)=C=C1S,98
CC1=C(S)C1=C=N,105

isomer,energy
CN1CNPC1,0
CN(C=P)CN,51
CN(C)CP=N,58
C=NPCNC,68
C[NH+]1CN[P-]C1,161

isomer,energy
CCC1=C(C)B(N)C1C,0
CCC(CC)=C(C)B=N,25
CC[C@@H]1[C@H]2CB(N)[C@@]12C,38
C[C@@H]1B(N)[C@@]2(C)[C@H]1[C@@H]2C,38
C/C=C(\CC)C(C)B=N,43

isomer,energy
Cl[C@@H]1C[C@H](Br)[C@]12CS2,0
C=C(Cl)/C(=C/Br)CS,8
SCC1=C(Cl)CC1Br,14
SCC1=CCC1(Cl)Br,38
SC[C@@]12[C@H]([C@@H]1Cl)[C@@H]2Br,109

isomer,energy
C/C=N/NC(=O)C=C=O,0
CC/N=N/C(=O)C=C=O,53
O=C=C/C(O)=N/N1CC1,111
CC/N=N/C(O)=C=C=O,130